Calculated reaction energies (gas phase, electronic energies; products apart; closed-shell steps only; from a machine-learned potential, ±3 kJ/mol)

O=CCCB(O)O

| product | reaction energy (kJ/mol) |
|---|---|
| OB1CCC(O)O1 | -4 |
| O/C=C/CB(O)O | 41 |
| CCC=O.O=BO | 109 |
| O=C1CCB(O)O1.[H][H] | 45 |

O=CC(COC(F)(F)F)OC(F)(F)F

| product | reaction energy (kJ/mol) |
|---|---|
| O=C/C=C/OC(F)(F)F.OC(F)(F)F | 34 |
| O/C=C(\COC(F)(F)F)OC(F)(F)F | 31 |
| O=C(F)F.O=CC(CF)OC(F)(F)F | 54 |
| O=C=CCOC(F)(F)F.OC(F)(F)F | 41 |